Loss of chloromethane, calculated reaction energy (gas phase, no zero-point energy; products apart; closed-shell steps only; ±0.5 kcal/mol)

(reaction energy; kcal/mol)
- CN(C)C1(Cl)CCCO1 → C/N=C1/CCCO1.CCl: +12.3
- O=C[NH+]1O[BH-]1CCl → CCl.O=BNC=O: -65.3
- N=C(N)CCl → CCl.N=C=N: +21.7
- CNC1(Cl)CN1C → CCl.CNC1=NC1: +17.2